Calculated relative energies of isomers, kJ/mol (gas phase, electronic energies; best shapes found)

| isomer | energy |
|---|---|
| C=CC(=O)/C(F)=C/C | 0 |
| C=C/C(F)=C1\CCO1 | 100 ± 2 |
| C/C=C(\F)C1=CCO1 | 107 ± 2 |
| C[C@H]1C(F)=C2OC[C@@H]21 | 277 ± 2 |
| C/C=C(\F)[C-]1CC=[O+]1 | 285 ± 9 |